Isomers by computed energy, kcal/mol (electronic energies, gas phase; best shapes found; ±0.6 kcal/mol)

| isomer | energy |
|---|---|
| NCN1CC(=O)C1=O | 0.0 |
| N/C=N/CC(=O)C=O | 2.2 |
| O=C1CN2CNC12O | 30.4 |